Calculated start, saddle point and product (gas phase, electronic energies; ±0.4 kcal/mol)

C/C=C1/OC(C)(CC)C1=O → C/C=C(/C)C(=O)/C(O)=C\C

Reactant (Å):
C -2.903 0.153 -1.745
C -1.493 -0.326 -1.869
C -0.670 -0.370 -0.824
O 0.655 -0.785 -0.763
C 0.756 -0.528 0.687
C 0.957 -1.817 1.444
C 1.789 0.534 0.996
C 1.586 1.838 0.238
C -0.704 -0.051 0.627
O -1.494 0.377 1.422
H -3.084 1.000 -2.406
H -3.122 0.459 -0.724
H -3.604 -0.632 -2.027
H -1.123 -0.651 -2.834
H 1.941 -2.227 1.219
H 0.202 -2.550 1.168
H 0.892 -1.629 2.515
H 2.771 0.112 0.771
H 1.758 0.712 2.073
H 0.640 2.307 0.507
H 2.383 2.540 0.471
H 1.589 1.663 -0.837

Transition state (Å), 57.9 kcal/mol above it:
C -2.503 0.129 -2.170
C -1.103 -0.394 -2.160
C -0.299 -0.467 -1.074
O 0.954 -0.919 -1.009
C 0.591 -0.432 1.101
C 0.663 -1.731 1.807
C 1.611 0.531 1.148
C 1.362 1.986 0.823
C -0.674 -0.115 0.313
O -1.658 0.312 0.872
H -2.606 0.931 -2.904
H -2.802 0.509 -1.198
H -3.204 -0.654 -2.461
H -0.686 -0.757 -3.092
H 1.687 -1.977 2.080
H 0.225 -2.528 1.213
H 0.076 -1.615 2.722
H 1.736 -0.060 0.062
H 2.441 0.305 1.810
H 0.993 2.517 1.700
H 2.287 2.460 0.501
H 0.631 2.096 0.026

Product (Å), at -1.6 kcal/mol:
C -2.567 0.532 -1.888
C -1.144 0.131 -2.104
C -0.270 -0.303 -1.184
O 1.000 -0.636 -1.588
C 0.571 -0.526 1.239
C 0.476 -1.648 2.232
C 1.537 0.403 1.289
C 1.674 1.627 0.437
C -0.573 -0.462 0.266
O -1.713 -0.594 0.676
H -2.813 1.379 -2.527
H -2.771 0.785 -0.854
H -3.238 -0.285 -2.159
H -0.756 0.192 -3.115
H 1.303 -1.611 2.938
H 0.484 -2.619 1.733
H -0.465 -1.577 2.775
H 1.530 -0.810 -0.804
H 2.284 0.289 2.068
H 1.734 2.508 1.077
H 2.595 1.593 -0.147
H 0.842 1.761 -0.249

Bond lengths, start to saddle to product (Å; atoms in order): O4–C5 1.48, 2.20, 2.86; C7–H18 1.09, 1.24, 2.42; O4–H18 2.76, 1.58, 0.96